Reactions found by calculation (electronic energies, gas phase; products apart; closed-shell steps only; from a machine-learned potential)

C[C:3](C)([N:2]=C=[CH2:1])[OH:4]>>C([CH3:1])#[N:2].C[C:3](C)=[O:4]
broken N2-C3, O4-H5; formed C1-H5
barrier 22.6 ± 0.5 kcal/mol; ΔE -17.2 ± 0.5 kcal/mol

C[C:3](O)([N:2]=C=[CH2:1])[CH3:4]>>C([CH3:1])#[N:2].C[C:3](O)=[CH2:4]
broken N2-C3, C4-H5; formed C1-H5
barrier 36.0 ± 0.6 kcal/mol; ΔE -6.2 ± 0.5 kcal/mol

C=C=[N:1][C:2](C)(C)[OH:3]>>C=C=[NH:1].C[C:2](C)=[O:3]
broken N1-C2, O3-H4; formed N1-H4
barrier 48.4 ± 0.5 kcal/mol; ΔE 10.7 ± 0.5 kcal/mol

C=[C:1]=N[C:2](C)(C)[OH:3]>>C=[C:1](N=[C:2](C)C)[OH:3]
broken C2-O3; formed C1-O3
barrier 53.7 ± 0.5 kcal/mol; ΔE -9.4 ± 0.5 kcal/mol

C[C:2](C)(N=C=[CH2:1])[OH:3]>>C[C:2](C)=NC#[CH:1].[OH2:3]
broken C1-H4, C2-O3; formed O3-H4
barrier 64.0 ± 0.5 kcal/mol; ΔE 24.0 ± 0.5 kcal/mol


C=C1C(C)C[NH:1][C:2]1(C)[CH3:3]>>C=C(C(C)C[NH2:1])[C:2](C)=[CH2:3]
broken N1-C2, C3-H4; formed N1-H4
barrier 69.9 ± 0.6 kcal/mol; ΔE 12.5 ± 0.6 kcal/mol

CC1(C)NC[CH:3](C)[C:2]1=[CH2:1]>>CC1(C)NC[C@:3]2(C)[CH2:1][C@H:2]12
broken C3-H4; formed C1-C3, C2-H4
barrier 75.6 ± 0.6 kcal/mol; ΔE 3.0 ± 0.6 kcal/mol

C=C1C(C)C[NH:1][C:2]1(C)[CH3:3]>>C=C1C(C)C[N:1]=[C:2]1C.[CH4:3]
broken N1-H4, C2-C3; formed C3-H4
barrier 99.5 ± 0.6 kcal/mol; ΔE 6.3 ± 0.6 kcal/mol

C=C1C(C)(C)[NH:3][CH2:2][CH:1]1C>>C=C(C(C)(C)[N:3]=[CH2:2])[CH2:1]C
broken C1-C2, N3-H4; formed C1-H4
barrier 110.4 ± 0.6 kcal/mol; ΔE 16.4 ± 0.6 kcal/mol


F[C@@H]1SC[C@@:2]1([OH:1])[Cl:3]>>FC1SC[C:2]1=[O:1].[ClH:3]
broken O1-H4, C2-Cl3; formed Cl3-H4
barrier 37.1 ± 0.5 kcal/mol; ΔE 10.3 ± 0.5 kcal/mol

O[C@:1]1([Cl:2])[C@H](F)[S:4][CH2:3]1>>O[C@:1]1([CH2:3][Cl:2])[C@H](F)[S:4]1
broken C1-Cl2, C3-S4; formed C1-S4, Cl2-C3
barrier 45.8 ± 0.5 kcal/mol; ΔE 3.6 ± 0.5 kcal/mol

O[C@@:1]1(Cl)[CH2:2][S:3][C@H:4]1F>>F[CH:4]=[S:3].O[C:1](Cl)=[CH2:2]
broken C1-C4, C2-S3
barrier 68.4 ± 2.1 kcal/mol; ΔE 24.9 ± 0.5 kcal/mol

F[C@@H]1S[CH2:3][C@:2]1(Cl)[OH:1]>>FC(S[CH3:3])[C:2](Cl)=[O:1]
broken O1-H4, C2-C3; formed C3-H4
barrier 71.8 ± 2.1 kcal/mol; ΔE -7.0 ± 0.5 kcal/mol